Lowest calculated barriers found (gas phase, electronic energies; reactants and products apart; ±0.03 eV)

reaction, barrier, reaction energy (eV)
C=CC(=O)CCC(=O)O.C=[N+]=[N-] -> O=C(O)CCC(=O)C1CCN=N1 | 0.29 | -1.60
C=CC(=O)CCC(=O)O.C=[N+]=[N-] -> O=C(O)CCC(=O)C1CN=NC1 | 0.36 | -1.60
C=CC(=O)CCC(=O)O.C=[N+]=[N-] -> N#N.O=C(O)CCC(=O)C1CC1 | 0.76 | -2.95
C=CC(=O)CCC(=O)O.C=[N+]=[N-] -> C=CC1(CCC(=O)O)N=NCO1 | 0.91 | -0.86
C=CC(=O)CCC(=O)O.C=[N+]=[N-] -> C=NN1CC1C(=O)CCC(=O)O | 1.13 | -0.05
C=CC(=O)CCC(=O)O.C=[N+]=[N-] -> C=CC(=O)CCC1(O)N=NCO1 | 1.40 | -0.32
C=CC(=O)CC1CC1.C=[N+]=[N-] -> O=C(CC1CC1)C1CN=NC1 | 0.53 | -1.56
C=CC(=O)CC1CC1.C=[N+]=[N-] -> C=CC1(CC2CC2)N=NCO1 | 0.89 | -0.94
C=CC(=O)CC1CC1.C=[N+]=[N-] -> C=CC1(CC2CC2)CO1.N#N | 0.98 | -2.00
C=[N+]=[N-].CC(=O)/C=C/C(C)C -> CC(=O)[C@H]1N=NC[C@@H]1C(C)C | 0.54 | -1.50
C=[N+]=[N-].CC(=O)/C=C/C(C)C -> CC(=O)[C@H]1CN=N[C@@H]1C(C)C | 0.58 | -1.54
C=[N+]=[N-].CC(=O)/C=C/C(C)C -> CC(C)/C=C/C1(C)N=NCO1 | 0.94 | -0.86
C=[N+]=[N-].CC(=O)/C=C/C(C)C -> C=NN1OC1(C)/C=C/C(C)C | 1.65 | +1.31
C=[N+]=[N-].CC(=O)/C=C/C(C)C -> C=NN(/C=C/C(C)C)C(C)=O | 2.15 | -1.03
C=[N+]=[N-].CC(=O)/C=C/C(C)C -> C=NNCC(=O)/C=C/C(C)C | 2.24 | -0.59
CC(=O)/C=C/c1cccs1.CNC -> CC(=O)CC(c1cccs1)N(C)C | 1.35 | -0.63
C=CC(=O)CCC(C)=O.CNC -> CNCC/C=C(\O)CCC(C)=O | 2.27 | -0.61
C=CC(=O)CC(F)F.CNC -> CN(C)C/C=C(\O)CC(F)F | 0.43 | -0.69
C=CC(=O)CC(F)F.CNC -> CC(C(=O)CC(F)F)N(C)C | 2.02 | -0.91
C=CC(=O)CC(F)F.CNC -> CNCC/C=C(\O)CC(F)F | 2.31 | -0.75
C#CCC(=O)C=C.CNC -> C#CC/C(O)=C/CN(C)C | 0.31 | -0.77
C#CCC(=O)C=C.CNC -> C#CCC(=O)CCN(C)C | 1.48 | -0.87
C#CCC(=O)C=C.CNC -> C#CCC(=O)N(C)C.C=C | 2.73 | -0.52
C=CC(=O)CC#CC.CNC -> CC#CC/C(O)=C\CN(C)C | 1.97 | -0.43
C=CC(=O)CC#CC.CNC -> CC#CCC(=O)C(C)N(C)C | 2.09 | -0.86